Calculated reactions, lowest barriers found (gas phase, electronic energies; reactants and products apart)

Start: O=C=CC[N+](=O)[O-].P

| product | reaction energy (kcal/mol) | barrier (kcal/mol) |
|---|---|---|
| O=C=CCN1O[PH3]O1 | -5.2 ± 0.6 | 26.3 ± 0.6 |
| O=C=CCN(O)OP | -11.4 ± 0.6 | 35.6 ± 0.6 |
| O=C=CCN=O.O=[PH3] | -17.4 ± 0.6 | 45.3 ± 2.1 |